Computed reactions and their energies (gas phase, electronic energies; reactants and products apart; ±0.7 kcal/mol)

reaction, reaction energy (kcal/mol)
COCC(C)(C)[SiH3]>>C=C(C)C.CO[SiH3]  -9.7
N#CNOCO.OC1OC=C1F>>OCON=C=N[C@H]1O[C@@H](O)[C@@H]1F  -28.8